Easiest reactions found, calculated (gas phase, electronic energies; products apart; machine-learned potential)

reaction, reaction energy, barrier (kcal/mol)
NC(=S)CC(=O)O>>C=C(N)S.O=C=O  12 ± 1  32 ± 1
NC(=S)CC(=O)O>>N=C(S)CC(=O)O  13 ± 1  40 ± 1
NC(=S)CC(=O)O>>N/C(S)=C\C(=O)O  7 ± 1  48 ± 1
NC(=S)CC(=O)O>>C=C(O)O.N=C=S  43 ± 1  54 ± 1
NC(=S)CC(=O)O>>OC1(O)CC(=S)N1  30 ± 1  56 ± 1
CCC(N)=S>>CCC(=N)S  11 ± 1  38 ± 1
CCC(N)=S>>C/C=C(\N)S  16 ± 1  58 ± 1
CCC(N)=S>>C/C=C(/[NH3+])[S-]  36 ± 1  74 ± 1
CCC(N)=S>>NC1(S)CC1  26 ± 1  81 ± 1
CCC(N)=S>>CC1(N)CS1  14 ± 1  88 ± 2
CCC(N)=S>>CC.N=C=S  16 ± 1  90 ± 1
CCC(N)=S>>C=C(N)SC  18 ± 1  90 ± 2
NC(=S)Cc1ccc(N)cc1>>N=C(S)Cc1ccc(N)cc1  11 ± 1  39 ± 1
NC(=S)Cc1ccc(N)cc1>>N=C1CC2(C=CC(N)=CC2)S1  37 ± 1  70 ± 2
NC(=S)Cc1ccc(N)cc1>>NC1=CC2NC(=S)CC2=CC1  22 ± 1  75 ± 1
NC(=S)Cc1ccc(N)cc1>>N=C1C=CC(CC(N)=S)=CC1  27 ± 1  82 ± 1
NC(=S)Cc1ccc(N)cc1>>Cc1ccc(N)cc1.N=C=S  18 ± 1  91 ± 1
C#CCC(N)=S>>C#CCC(=N)S  12 ± 1  40 ± 1
C#CCC(N)=S>>C#C/C=C(\N)S  11 ± 1  53 ± 1
C#CCC(N)=S>>Nc1cccs1  -31 ± 1  56 ± 1
C#CCC(N)=S>>C=C=C.N=C=S  17 ± 1  56 ± 1
C#CCC(N)=S>>NC(=S)C1C=C1  18 ± 1  69 ± 1
C#CCC(N)=S>>C#CC.N=C=S  15 ± 1  92 ± 1